Ring opening: 5 computed examples (electronic energies, gas phase; machine-learned potential)

reaction energy in kcal/mol
- CC1(N=S)PCS1 → CC(=[N+]=S)PC[S-]: +12.1 ± 2.1
- CNC1=N[C@H](O)[C@H]1O → CNC(=C\O)/N=C/O: -5.0 ± 0.6
- C=NCN1CN=C1C → C=NC/N=C(\C)N=C: -5.9 ± 0.6
- OCSC1=NCC1F → C=N/C(=C/F)SCO: +6.8 ± 0.6
- C1C[C@H]2[NH2+][C@H]2C1 → NC1[CH+]CCC1: +46.3 ± 0.4